Easiest reactions found, calculated (gas phase, electronic energies; reactants and products apart; closed-shell steps only; from a machine-learned potential)

# O/N=C1/SCCC12CC2

| product | barrier (eV) | reaction energy (eV) |
|---|---|---|
| CCC1=C(N=O)SCC1 | 2.49 ± 0.09 | +0.27 ± 0.03 |

* * *

# CCB(O)C(=O)Cl

| product | barrier (eV) | reaction energy (eV) |
|---|---|---|
| CCB(O)Cl.[C-]#[O+] | 0.29 ± 0.02 | -0.82 ± 0.02 |
| C=C.O=C(Cl)BO | 2.00 ± 0.02 | +1.58 ± 0.02 |
| C/C=[B-](/O)C#[O+].Cl | 2.23 ± 0.02 | +2.00 ± 0.02 |
| CCB1OC1(O)Cl | 2.23 ± 0.02 | +1.71 ± 0.02 |

* * *

# C1#[N+][N-]CO1.CCCN1CN1

| product | barrier (eV) | reaction energy (eV) |
|---|---|---|
| CCCN1CN1.[c-]1[nH+]nco1 | 0.49 ± 0.03 | -1.80 ± 0.03 |